Loss of carbon monoxide: 7 computed examples (gas phase, no zero-point energy; products apart; closed-shell steps only; machine-learned potential, ±3 kJ/mol)

barrier, reaction energy in kJ/mol
- CC(F)(C(=O)F)C1=CC1 → CC(F)(F)C1=CC1.[C-]#[O+]: 351, 28
- CCC(N)OCC(=O)F → CCC(N)OCF.[C-]#[O+]: 316, 49
- CC(O)(CN)C(=O)F → CC(O)(F)CN.[C-]#[O+]: 286, 41
- CNC(=O)C=O → CN[C]O.[C-]#[O+]: 255, 164
- C=C=C(OC=O)C(N)O → C=C=C(O)C(N)O.[C-]#[O+]: 262, 18
- C/C=N\C(=C=O)/C=C/CC → C=C/N=C/C=C/CC.[C-]#[O+]: 250, -26
- CC(N)C(=O)C(=O)F → CC(N)C(=O)F.[C-]#[O+]: 191, -13